Calculated relative energies of isomers, kcal/mol (gas phase, no zero-point energy; best shapes found; from a machine-learned potential)

O=C(CCC(=O)C1CC1)OC(F)(F)F < O=C1CCC(O)(OC(F)(F)F)C12CC2 < OC1(C2CC2)CC=C(OC(F)(F)F)O1
0.0, 2.5 ± 1.0, 25.3 ± 1.0

C/C=C1/CCC(=O)O1 < C=CC(=O)CCC=O < C=CC1=CCC(O)O1 < C=CC(=O)C/C=C\O < C=CC1(O)CC=CO1 < C=CC(=O)C/C=C/O < C=C=C1CCC(O)O1 < C=C[C@]1(O)C[C@@H]1C=O < C=C=C(O)CCC=O < C1=C2CCC(OC1)O2
0.0, 20.4 ± 0.3, 22.6 ± 0.3, 26.7 ± 0.3, 27.5 ± 0.3, 30.5 ± 0.3, 40.5 ± 0.3, 40.6 ± 0.3, 46.2 ± 0.3, 49.6 ± 0.3